Loss of acetaldehyde, calculated reaction energy (gas phase, no zero-point energy; products apart; closed-shell steps only; machine-learned potential)

reaction energy in kcal/mol
C[C@@H](O)[C@](C)(N)C(=O)C#CCl>>C/C(N)=C(\O)C#CCl.CC=O  +21.4 ± 0.8
CCOC1COC=C1C>>CC1=CCOC1.CC=O  +7.4 ± 0.4
C=C(C)[SiH2]C(C)O>>CC(C)=[SiH2].CC=O  +34.0 ± 0.5
C=COP(C)CCl>>C/P=C/Cl.CC=O  +27.0 ± 0.5
CC1=C(C(C)O)C(=O)C1>>CC1=CC(=O)C1.CC=O  +16.8 ± 0.4
C=C(C)CC(C)O>>C=C(C)C.CC=O  +13.5 ± 0.3